Addition, calculated (electronic energies, gas phase; relative to separate molecules; closed-shell steps only)

(barrier, reaction energy; kJ/mol)
- C1=NC=NCC1.S=C1[C@H]2C[C@@]12Cl → S=C1[C@H]2[C@H]([C@@H]3CCNC=N3)[C@@]12Cl: 231 ± 4, -119 ± 4
- C=CCC(Cl)Cl.FC1=CN=CC1 → F[C@H]1CC=N[C@@H]1C/C=C/C(Cl)Cl: 154 ± 4, -117 ± 4
- C=C1OC(F)O1.CC1=CC(C)C1 → CC1=C[C@](C)(C[C@@H]2O[C@@H](F)O2)C1: 178 ± 4, -109 ± 4
- CC[C@H]1O[C@@H]1F.S/N=N/C1CC1 → CC(C1OC1F)[NH+]([N-]S)C1CC1: 228 ± 9, 86 ± 4
- CC(F)/C=C/N.NC(=C=S)CCl → C[C@H](F)[C@@H](C=N)[C@](N)(C=S)CCl: 157 ± 9, -101 ± 4
- C/C(S)=C/P.NC1C/C1=C\Cl → C[C@](S)(C=P)[C@H](Cl)[C@H]1C[C@H]1N: 102 ± 3, -144 ± 3
- C=C1C(=N)C1S.O=C=C=CO → C=C1C(=N)C1SC(=O)/C=C/O: 108 ± 3, -179 ± 3
- CC1NS1.S=CC1=CNC1 → CC1S[NH+]1C([S-])C1=CNC1: 53 ± 3, 41 ± 3
- C=C(S)S.S=C1C=C(Br)N1 → [S-]C1=CC(Br)(CC(S)=[SH+])N1: 77 ± 3, 32 ± 9
- F[C@H]1N2C[C@@]12Cl.OCC#CC=S → OCC=C=CS[C@@H]1N2[C@H](F)[C@]12Cl: 227 ± 4, -91 ± 4